Isomers, calculated energies in kJ/mol (electronic energies, gas phase; best shapes found; ±1.8 kJ/mol)

C[C@@H]1S[C@@H]1C#N < C/C=C(\S)C#N < CCC(=S)C#N < C=CC(S)=C=N < C/C=C1\SC1=N < CC1=C(S)C1=N
0, 2, 8, 107, 108, 169